CC(C)/C=C\O with 6 partners: lowest computed barriers found (gas phase, no zero-point energy; reactants and products apart; closed-shell steps only; from a machine-learned potential, ±0.5 kcal/mol)

barrier and reaction energy in kcal/mol
hydrazine → CC(C)CC(O)NN   50.5   -23.9
imidazole → CC(C)C[C@H](O)[C@@H]1C=NC=N1   43.5   -7.5
hydrogen fluoride → CC(C)CC(O)F   37.3   -19.7
pyridine → CC(C)[C@H]1[C@@H](O)[C@H]2C=C[C@@H]1N=C2   35.8   -0.2
phosphine → CC(C)CC(O)P   44.5   -20.6
silane → CC(C)/C=C\O[SiH3].[H][H]   42.8   -15.4